Addition, calculated (gas phase, no zero-point energy; relative to separate molecules; closed-shell steps only; ±0.8 kcal/mol)

(barrier, reaction energy; kcal/mol)
C=C1C2C(=O)N12.C=C1COCN1 | C=C1COCN1[C@@]1(O)[C@H]2C(=C)N21 | 24 | -14
C=CNC1=NC1.N#CC(=O)C=O | N#CC(=O)C(O)C/C=N\C1=NC1 | 26 | -19
C=NN(C)SC.O=C1NCCN1 | CSN(C)NCOC1=NCCN1 | 28 | 7
C=C(S)C(C)=N.O=CC(=O)O | CC(=N)C(C)(S)OC(=O)C=O | 29 | -10
N=C=C(O)CS.O=CC1CNO1 | N=C(OCC1CNO1)/C(O)=C/S | 31 | -42
C/C(C=S)=N\S.C=CC(N)C=S | C/C(C=S)=N\S[C@@H](C)[C@H](N)C=S | 35 | -28
C1CN=NC1.CC#CCC=N | CC#CCC(N)N1CCC=N1 | 35 | -21
C#CSSNC.Fc1ncoc1Cl | CNSSC#C[C@@H]1N=C(F)[C@@H](Cl)O1 | 37 | -17
CC/N=N\O.CC1=NC/1=N/CF | CC/N=N\OC1(NCF)N=C1C | 37 | -23
C=CNC1=NC1.N#CC(=O)C=O | C=CNC1(C(=N)C(=O)C=O)C=N1 | 39 | -9
CC1C=NPO1.N=CCN(O)Br | CC1C=NP(NCCN(O)Br)O1 | 43 | -40
C=C=CNCN.[C-]#[N+]/N=C/C=C | C#[N+][N-]C(C=C)NCNC=C=C | 45 | 6
C=C/N=C\Cl.N#CC1CNO1 | C=C=N[C@@H](Cl)/N=C/[C@@H]1CNO1 | 47 | 5
C=C1CC1F.NNC(=S)Cl | NNC(Cl)SCC1=C(F)C1 | 52 | 10
CC(N)N1CC1.Cc1csnc1F | C[C@@H](N[C@@]1(C)CSN=C1F)N1CC1 | 64 | 5